Loss of hydrogen bromide, calculated (electronic energies, gas phase; products apart; closed-shell steps only; ±0.7 kcal/mol)

barrier, reaction energy in kcal/mol
CN1CC(C)(C(C)(N)Br)C1>>Br.C=C(N)C1(C)CN(C)C1  24  24
C/C=C\C(Cl)(Br)B1CN1>>Br.C=C/C=C(/Cl)B1CN1  34  9
C[C@@H](N)CC[C@](C)(F)Br>>Br.C=C(F)CCC(C)N  48  23
C[C@@]1(Cl)C[C@H](Br)OC(=O)S1>>Br.CC1(Cl)C=COC(=O)S1  51  16
CC[C@@H](C)C[C@](O)(S)Br>>Br.CCC(C)CC(O)=S  23  1
CCOC/C=C/C(C)Br>>Br.C=C/C=C/COCC  51  20
C=COC(Br)=C=NC>>Br.C=COC#CN=C  60  30
CC1=C(CBr)CN2SC2(C)C1>>Br.C=C1CN2SC2(C)CC1=C  39  23
CCC(O)(Br)C=O>>Br.C/C=C(/O)C=O  39  18
CCC(F)(CN)C(=N)Br>>Br.CCC(F)(C#N)CN  37  7
CC(Br)(Br)CC(=C=S)C=O>>Br.C/C(Br)=C/C(=C=S)C=O  54  16
C=C(C)CC#CCBr>>Br.C=C=C=CC(=C)C  54  22